Calculated reactions, lowest barriers found (gas phase, electronic energies; reactants and products apart; closed-shell steps only; from a machine-learned potential)

Reactant: O=C(O)C1CCNO1
Product: O=NCCC=C(O)O
Barrier: 48 ± 1 kcal/mol
Reaction energy: 33 ± 1 kcal/mol

Reactant: O=C(O)C1CCNO1
Product: OC1(O)C2CCN1O2
Barrier: 69 ± 1 kcal/mol
Reaction energy: 29 ± 1 kcal/mol

Reactant: O=C(O)C1CCNO1
Product: OC(O)=C1CCNO1
Barrier: 78 ± 1 kcal/mol
Reaction energy: 26 ± 1 kcal/mol

Reactant: NCNC1=CNOCC1
Product: C=C(C=N)NCN.C=O
Barrier: 19 ± 1 kcal/mol
Reaction energy: -14 ± 1 kcal/mol

Reactant: NCNC1=CNOCC1
Product: C=N.N=C1CCONC1
Barrier: 48 ± 1 kcal/mol
Reaction energy: 16 ± 1 kcal/mol

Reactant: NCNC1=CNOCC1
Product: C=N.NC1=CNOCC1
Barrier: 60 ± 1 kcal/mol
Reaction energy: 19 ± 1 kcal/mol

Reactant: O/C=C(\O)NS.O=Cc1cnc[nH]1
Product: O=C[C@@H]1NC=N[C@H]1[C@](O)(C=O)NS
Barrier: 35 ± 1 kcal/mol
Reaction energy: -8 ± 1 kcal/mol

Reactant: CC(=N)C=C=O.S=C1C=CC1
Product: CC(=N)[C@@H]1C(=O)SC2=C[C@@H]1C2
Barrier: 35 ± 1 kcal/mol
Reaction energy: 0 ± 1 kcal/mol

Reactant: CC(=N)C=C=O.S=C1C=CC1
Product: CC(=N)[C@@H]1C(=O)[C@@H]2CC(=S)[C@H]12
Barrier: 36 ± 2 kcal/mol
Reaction energy: -22 ± 1 kcal/mol

Reactant: CC(=N)C=C=O.S=C1C=CC1
Product: CC(=N)CC(=O)SC1=CC=C1
Barrier: 54 ± 1 kcal/mol
Reaction energy: 11 ± 1 kcal/mol

Reactant: CC(Br)C(C)(C)CCF
Product: Br.C=CC(C)(C)CCF
Barrier: 52 ± 1 kcal/mol
Reaction energy: 22 ± 1 kcal/mol

Reactant: CC(Br)C(C)(C)CCF
Product: C=CC(C)(C)C(C)Br.F
Barrier: 60 ± 1 kcal/mol
Reaction energy: 11 ± 1 kcal/mol

Reactant: CC(Br)C(C)(C)CCF
Product: CC(CCF)C(C)(C)Br
Barrier: 61 ± 1 kcal/mol
Reaction energy: -1 ± 1 kcal/mol

Reactant: CC1(C)CC1=O
Product: C=C1OC1(C)C
Barrier: 33 ± 2 kcal/mol
Reaction energy: 4 ± 1 kcal/mol

Reactant: CC1(C)CC1=O
Product: C=C(C)C.[C-]#[O+]
Barrier: 39 ± 1 kcal/mol
Reaction energy: -19 ± 1 kcal/mol

Reactant: CC1(C)CC1=O
Product: C=C(C)C(C)=O
Barrier: 48 ± 1 kcal/mol
Reaction energy: -26 ± 1 kcal/mol

Reactant: CC1(C)CC1=O
Product: CC1(C)C=C1O
Barrier: 77 ± 1 kcal/mol
Reaction energy: 23 ± 1 kcal/mol